Isomers, calculated energies in kJ/mol (electronic energies, gas phase; best shapes found; from a machine-learned potential, ±3 kJ/mol)

NC1CC(=C=O)C=NN1 < NC1CC(C=O)=CN=N1 < CC(=C=O)/C=N\NC=N < N=CCC(=C=O)/C=N\N < N=CCC(=C=O)CN=N < [NH3+]C1CC(=C=O)C=N[N-]1
0, 31, 59, 87, 110, 222